Loss of hydrogen sulfide: 6 computed examples (electronic energies, gas phase; products apart; closed-shell steps only; machine-learned potential)

barrier, reaction energy in kcal/mol
- N#C[C@@H]1N[C@@H]1S → N#CC1C=N1.S: 68.5 ± 0.5, 27.2 ± 0.4
- C[C@@H]1C[C@@H](S)[C@H](O)[C@@H](N=S)O1 → C[C@@H]1CC=C(O)[C@@H](N=S)O1.S: 77.9 ± 2.2, 16.9 ± 2.1
- CCC[C@@H](Cl)[C@@H](C)S → C/C=C(/Cl)CCC.S: 73.4 ± 0.6, 20.7 ± 0.6
- C/C=C/CC(N)S → C/C=C/CC=N.S: 40.3 ± 0.5, 16.9 ± 0.5
- CC[C@@](C)(S)O[C@H](C)ON → C/C=C(/C)OC(C)ON.S: 45.6 ± 0.7, 20.0 ± 0.7
- COCN(C)[SiH2]C(C)S → C=C[SiH2]N(C)COC.S: 69.6 ± 0.6, 23.3 ± 0.6